[3,3] sigmatropic shift, calculated reaction energy and barrier (gas phase, no zero-point energy; closed-shell steps only)

(reaction energy, barrier; kcal/mol)
- C#CC=C=C(CSC)NC=C → C#CC(C#CCSC)CC=N: 1.4 ± 0.8, 43.7 ± 0.8
- C[C@](F)(C=O)[C@](C)(F)N=C=S → C/C(F)=C/OC(=S)/N=C(\C)F: 16.8 ± 0.8, 53.8 ± 0.8
- C[C@@H]1C=CO[C@H](O)C=C1 → C[C@@H]1[C@@H](C=O)[C@H]1/C=C/O: 6.3 ± 0.4, 24.6 ± 0.4
- C#COC(C#N)OC → COC=C=NC=C=O: -4.4 ± 0.6, 30.5 ± 0.6
- C=C=C1CC1(Cl)SC#N → C=C(N=C=S)C1=C(Cl)C1: -9.9 ± 0.6, 35.2 ± 0.6
- C=C=C1OC=CNC1O → C=C1/C(=C\O)OC1C=N: 4.2 ± 0.6, 62.6 ± 2.1
- C#CC(NC=S)C(=C)O → C=C(O)C=C=CSC=N: 0.2 ± 0.6, 35.2 ± 0.6
- N=C1CC1OC(=S)S → O=C(S)SNC1=CC1: 7.2 ± 0.6, 49.4 ± 0.6
- C#CC(N)O/C(Cl)=C\N → NC=C=CC(N)C(=O)Cl: -26.1 ± 0.6, 18.9 ± 0.6
- CC(Cl)(C#CCF)N=C=N → CC(Cl)=C=C(CF)NC#N: -9.4 ± 0.7, 31.9 ± 0.7
- C=CPC(C)C#CO → CC=C=C(O)CC=P: -9.8 ± 0.6, 21.8 ± 0.6
- CC#CN1CC=NCC1 → C=CN1CCN=C=C1C: 13.4 ± 0.6, 58.1 ± 0.8